Calculated reactions, lowest barriers found (electronic energies, gas phase; reactants and products apart; closed-shell steps only)

FC1=C[C@@H]2CNO[C@H]12
1. O=NCC1C=C(F)C1; Ea = 46.2 ± 0.6 kcal/mol   ΔE = 13.4 ± 0.6 kcal/mol
2. O=C/C(F)=C\C1CN1; Ea = 54.6 ± 2.1 kcal/mol   ΔE = -24.1 ± 0.6 kcal/mol
3. F[C@]12C[C@@H]3CN1O[C@@H]32; Ea = 95.0 ± 0.6 kcal/mol   ΔE = 14.3 ± 0.6 kcal/mol

* * *

CC(C)=C=C(N)CO
1. CC(C)=CC1(N)CO1; Ea = 37.2 ± 0.6 kcal/mol   ΔE = -2.4 ± 0.6 kcal/mol
2. C=O.CC(C)C#CN; Ea = 48.8 ± 0.6 kcal/mol   ΔE = 26.5 ± 0.6 kcal/mol
3. CC(C)=CC(=N)CO; Ea = 52.4 ± 0.6 kcal/mol   ΔE = -16.3 ± 0.6 kcal/mol
4. CC1(C)[C-]=C(CO)[NH2+]1; Ea = 58.3 ± 0.6 kcal/mol   ΔE = 54.5 ± 0.6 kcal/mol
5. C=C(N)C(O)=C(C)C; Ea = 69.3 ± 0.6 kcal/mol   ΔE = -18.2 ± 0.6 kcal/mol
6. CC(C)C1=C(N)CO1; Ea = 78.2 ± 0.7 kcal/mol   ΔE = 3.7 ± 0.6 kcal/mol
7. C.CC#CC(=N)CO; Ea = 81.5 ± 0.6 kcal/mol   ΔE = 13.4 ± 0.6 kcal/mol

* * *

C#CCPOC.C[C@@]1(N)O[C@@H]1O
1. COP1C[C@H]1CN[C@]1(C)O[C@@H]1O; Ea = 77.8 ± 2.2 kcal/mol   ΔE = -34.1 ± 0.8 kcal/mol

* * *

CC1=NN(C)[SiH2]C1=N
1. CC1N=[N+](C)[SiH-]C1=N; Ea = 51.2 ± 0.6 kcal/mol   ΔE = 28.4 ± 0.6 kcal/mol
2. C=[N+]1NC(C)=C([NH-])[SiH2]1; Ea = 68.6 ± 0.6 kcal/mol   ΔE = 56.3 ± 2.1 kcal/mol
3. C=C1NN(C)[SiH2]C1=N; Ea = 75.0 ± 0.6 kcal/mol   ΔE = 20.4 ± 0.6 kcal/mol
4. C/C=N/N(C)[SiH2]C#N; Ea = 96.7 ± 0.6 kcal/mol   ΔE = -7.8 ± 0.6 kcal/mol